Isomers, calculated energies in kcal/mol (gas phase, electronic energies; best shapes found; from a machine-learned potential, ±0.5 kcal/mol)

SSc1ncn[nH]1  0.0
SSc1nc[nH]n1  0.5
[S-]Sc1n[nH+]c[nH]1  16.9
SSC1=NCN=N1  27.0
S=c1nc[nH]n1S  30.9